Computed reactions and barriers (gas phase, electronic energies; products apart; closed-shell steps only)

N=C[C@@H]1OC(=[NH:4])[O:3][C@H:2]1[CH3:1] → N=CC(OC(=[O:3])[NH2:4])[CH:2]=[CH2:1] (rearrangement): broken C1–H5, C2–O3; formed N4–H5; barrier 61.6 ± 0.6 kcal/mol; reaction energy -6.1 ± 0.6 kcal/mol

C[C@@H]1O[C:1](=[NH:2])[O:3][C@H]1C=N → C[C@H](O[C:1]#[N:2])[C@H](C=N)[OH:3] (rearrangement): broken C1–O3, N2–H4; formed O3–H4; barrier 74.6 ± 0.6 kcal/mol; reaction energy 17.0 ± 0.6 kcal/mol

C[C@@H:1]1[O:2][C:3](=N)[O:4][C@H:5]1C=N → C[CH2:1][C:5](C=N)=[O:4].N=[C:3]=[O:2] (loss of isocyanic acid): broken C1–O2, C3–O4, C5–H6; formed C1–H6; barrier 77.9 ± 0.6 kcal/mol; reaction energy -1.0 ± 0.6 kcal/mol

C[C@@H]1OC(=N)[O:1][C@H:2]1[CH:3]=N → CC(OC(=N)[OH:1])[CH:2]=[C:3]=N (rearrangement): broken O1–C2, C3–H4; formed O1–H4; barrier 88.7 ± 0.7 kcal/mol; reaction energy 13.8 ± 0.6 kcal/mol

C[C@H:1]1[C@H](C=N)O[C:3](=N)[O:2]1 → C[C:1](C(C=N)O[CH:3]=N)=[O:2] (rearrangement): broken C1–H4, O2–C3; formed C3–H4; barrier 93.5 ± 0.6 kcal/mol; reaction energy 10.1 ± 0.6 kcal/mol

* * *

CC(=C=CO)C1C[N:1]([NH2:2])[CH2:3]O1 → CC(=C=CO)C1C[N:1]=[CH:3]O1.[NH3:2] (loss of ammonia): broken N1–N2, C3–H4; formed N2–H4; barrier 67.2 ± 2.1 kcal/mol; reaction energy -21.9 ± 0.8 kcal/mol

CC(=C=CO)C1OC[N:2]([NH2:3])[CH2:1]1 → CC(=C=CO)C1OC[N:2]=[CH:1]1.[NH3:3] (loss of ammonia): broken C1–H4, N2–N3; formed N3–H4; barrier 68.2 ± 0.8 kcal/mol; reaction energy -14.5 ± 0.8 kcal/mol

NN1COC(C(=C=[CH:2][OH:3])[CH3:1])C1 → NN1COC(C(C#[CH:2])=[CH2:1])C1.[OH2:3] (loss of water): broken C1–H4, C2–O3; formed O3–H4; barrier 71.8 ± 0.8 kcal/mol; reaction energy 15.6 ± 0.8 kcal/mol

CC(=C=CO)C1CN([NH2:1])[CH2:2]O1 → CC(=C=CO)C1CN([NH3+:1])[CH-:2]O1 ([1,3] hydrogen shift): broken C2–H3; formed N1–H3; barrier 74.1 ± 0.8 kcal/mol; reaction energy 73.3 ± 0.8 kcal/mol

CC(=C=CO)[CH:1]1[CH2:2]N(N)C[O:3]1 → CC(=C=CO)/[CH:1]=[CH:2]/N(N)C[OH:3] (rearrangement): broken C1–O3, C2–H4; formed O3–H4; barrier 78.1 ± 0.8 kcal/mol; reaction energy 0.6 ± 0.8 kcal/mol

NN1COC([C:2](=C=C[OH:3])[CH3:1])C1 → NN1COC([C:2]#CC=[O:3])C1.[CH4:1] (loss of methane): broken C1–C2, O3–H4; formed C1–H4; barrier 85.2 ± 0.8 kcal/mol; reaction energy 18.8 ± 0.8 kcal/mol

* * *

CC(C)(N)[CH2:1][O:2][N:3]=C=[C:4]=O → CC(C)(N)[CH:1]=[O:2].O=[CH:4]C#[N:3] (fragmentation): broken C1–H5, O2–N3; formed C4–H5; barrier 16.2 ± 0.7 kcal/mol; reaction energy -49.5 ± 0.7 kcal/mol

CC(C)([NH2:1])[CH2:2]ON=C=C=O → CC(C)([NH3+:1])[CH-:2]ON=C=C=O ([1,3] hydrogen shift): broken C2–H3; formed N1–H3; barrier 70.3 ± 0.7 kcal/mol; reaction energy 65.6 ± 0.7 kcal/mol

* * *

CC/N=C(\F)[N:1]1[CH2:2][CH2:3]1 → CC/N=C(F)/[N:1]=[CH:2]/[CH3:3] (rearrangement): broken N1–C3, C2–H4; formed C3–H4; barrier 53.3 ± 2.1 kcal/mol; reaction energy -18.2 ± 0.6 kcal/mol

CC/[N:1]=C(\F)[N:2]1[CH2:3][CH2:4]1 → CC[NH:1]/C(F)=[N:2]\[CH:4]=[CH2:3] (rearrangement): broken N2–C3, C4–H5; formed N1–H5; barrier 53.4 ± 2.1 kcal/mol; reaction energy -15.6 ± 0.6 kcal/mol

CC/N=[C:1](\[F:2])[N:3]1C[CH2:4]1 → CCN=[C:1]=[N:3]C[CH2:4][F:2] (rearrangement): broken C1–F2, N3–C4; formed F2–C4; barrier 63.9 ± 0.6 kcal/mol; reaction energy -10.0 ± 0.6 kcal/mol

F/C(N1CC1)=[N:3]\[CH2:2][CH3:1] → FC(N1CC1)=[NH:3].[CH2:1]=[CH2:2] (loss of ethylene): broken C1–H4, C2–N3; formed N3–H4; barrier 77.8 ± 0.6 kcal/mol; reaction energy 20.3 ± 0.6 kcal/mol

* * *

CC(S)C[O:1][CH2:2][PH2:3] → CC(S)C[OH:1].[CH2:2]=[PH:3] (fragmentation): broken O1–C2, P3–H4; formed O1–H4; barrier 52.0 ± 0.5 kcal/mol; reaction energy 13.2 ± 0.5 kcal/mol

CC([SH:1])[CH2:2][O:3]CP → CC1[S:1][CH2:2]1.PC[OH:3] (fragmentation): broken S1–H4, C2–O3; formed S1–C2, O3–H4; barrier 61.0 ± 0.5 kcal/mol; reaction energy 13.4 ± 0.5 kcal/mol

C[CH:1]([SH:2])[CH2:3][O:4]CP → C[CH:1]([CH2:3][SH:2])[O:4]CP (rearrangement): broken C1–S2, C3–O4; formed C1–O4, S2–C3; barrier 72.4 ± 0.5 kcal/mol; reaction energy 0.0 ± 0.5 kcal/mol

C[CH:1](S)[CH2:2][O:3]CP → C[C:1](S)=[CH2:2].PC[OH:3] (fragmentation): broken C1–H4, C2–O3; formed O3–H4; barrier 72.9 ± 0.5 kcal/mol; reaction energy 15.0 ± 0.5 kcal/mol

PCOC[CH:2]([CH3:1])[SH:3] → PCOC[CH:2]=[CH2:1].[SH2:3] (loss of hydrogen sulfide): broken C1–H4, C2–S3; formed S3–H4; barrier 74.6 ± 0.5 kcal/mol; reaction energy 24.1 ± 0.5 kcal/mol

C[CH:1]([SH:2])[CH2:3]OCP → C/[CH:1]=[CH:3]/OCP.[SH2:2] (loss of hydrogen sulfide): broken C1–S2, C3–H4; formed S2–H4; barrier 75.3 ± 0.5 kcal/mol; reaction energy 18.7 ± 0.5 kcal/mol

* * *

C/C=C(/SC)C(C)[NH:1]C(C)=[NH:2] → C/C=C(/SC)C(C)/[N:1]=C(\C)[NH2:2] ([1,3] hydrogen shift): broken N1–H3; formed N2–H3; barrier 48.5 ± 0.8 kcal/mol; reaction energy 1.4 ± 0.8 kcal/mol

C/C=C(/SC)C(C)NC([CH3:1])=[NH:2] → C/C=C(/SC)C(C)NC(=[CH2:1])[NH2:2] ([1,3] hydrogen shift): broken C1–H3; formed N2–H3; barrier 68.4 ± 0.8 kcal/mol; reaction energy 11.6 ± 0.8 kcal/mol

C/C=C(/SC)C(C)[NH:1][C:2](=N)[CH3:3] → C/C=C(/SC)C(C)[N:1]=[C:2]=N.[CH4:3] (loss of methane): broken N1–H4, C2–C3; formed C3–H4; barrier 98.7 ± 0.8 kcal/mol; reaction energy 22.6 ± 0.8 kcal/mol

C/C=C(/SC)C(C)N[C:1]([CH3:2])=[NH:3] → C/C=C(/SC)C(C)N[C:1]#[N:3].[CH4:2] (loss of methane): broken C1–C2, N3–H4; formed C2–H4; barrier 106.7 ± 0.8 kcal/mol; reaction energy 18.1 ± 0.8 kcal/mol

* * *

CC(C)C(=[CH2:1])[CH2:2][O:3][CH2:4]OCP → CC(C)C([CH3:1])=[CH2:2].PCO[CH:4]=[O:3] (fragmentation): broken C2–O3, C4–H5; formed C1–H5; barrier 47.2 ± 0.8 kcal/mol; reaction energy -11.8 ± 0.8 kcal/mol

C=C(COC[O:1][CH2:2][PH2:3])C(C)C → C=C(COC[OH:1])C(C)C.[CH2:2]=[PH:3] (fragmentation): broken O1–C2, P3–H4; formed O1–H4; barrier 54.5 ± 0.8 kcal/mol; reaction energy 16.7 ± 0.8 kcal/mol

C=C(CO[CH2:1][O:2][CH2:3]P)C(C)C → C=C(CO[CH:1]=[O:2])C(C)C.P[CH3:3] (fragmentation): broken C1–H4, O2–C3; formed C3–H4; barrier 83.1 ± 2.1 kcal/mol; reaction energy -13.7 ± 0.8 kcal/mol

* * *

NC(C1=C(CF)[NH:2]1)=[CH2:1] → N/C(=C1C(CF)=[N:2]\1)[CH3:1] ([1,5] hydrogen shift): broken N2–H3; formed C1–H3; barrier 36.8 ± 0.6 kcal/mol; reaction energy -15.2 ± 0.6 kcal/mol

NC(C1=C([CH2:2]F)N1)=[CH2:1] → N/C(=C1\N\C1=[CH:2]\F)[CH3:1] ([1,5] hydrogen shift): broken C2–H3; formed C1–H3; barrier 43.1 ± 0.6 kcal/mol; reaction energy -15.1 ± 0.6 kcal/mol

NC(C1=C([CH2:2][F:3])N1)=[CH2:1] → N/C(=C1\NC1=[CH2:2])[CH2:1][F:3] ([1,5] shift of a group): broken C2–F3; formed C1–F3; barrier 59.4 ± 0.6 kcal/mol; reaction energy -17.7 ± 0.6 kcal/mol